Calculated reactions, lowest barriers found (gas phase, no zero-point energy; reactants and products apart; closed-shell steps only; from a machine-learned potential)

Reactions of CON/C=C(\C)[SiH3]

| product | barrier (kcal/mol) | reaction energy (kcal/mol) | kind |
|---|---|---|---|
| C=O.CC([SiH3])C=N | 30.8 ± 0.5 | -23.5 ± 0.5 | loss of formaldehyde |
| CO/N=C/C(C)[SiH3] | 59.9 ± 0.5 | -9.7 ± 0.5 | [1,3] hydrogen shift |

Reactions of CC(=O)/C=N/OC(=O)Cc1ccc(C)cc1

| product | barrier (kcal/mol) | reaction energy (kcal/mol) | kind |
|---|---|---|---|
| CC(=O)C#N.Cc1ccc(CC(=O)O)cc1 | 36.8 ± 1.1 | -27.1 ± 1.1 |  |

Reactions of CC(F)[Si](C)(C)C

| product | barrier (kcal/mol) | reaction energy (kcal/mol) | kind |
|---|---|---|---|
| CC(C)[Si](C)(C)F | 51.2 ± 0.5 | -46.9 ± 0.5 |  |
| C=C[Si](C)(C)C.F | 54.9 ± 0.5 | +10.6 ± 0.5 | loss of hydrogen fluoride |
| C[Si](C)(C)CCF | 80.8 ± 0.5 | -3.1 ± 0.5 |  |
| C.C=[Si](C)C(C)F | 93.1 ± 0.5 | +53.0 ± 0.5 | loss of methane |
| C=[Si](C)C.CCF | 94.5 ± 0.6 | +48.7 ± 0.5 |  |
| C=CF.C[SiH](C)C | 99.4 ± 0.6 | +29.8 ± 0.5 |  |
| C.C[Si]1(C)CC1F | 101.0 ± 0.5 | +42.3 ± 0.5 | loss of methane |

Reactions of CC1(C(=O)CC(=O)SN)CS1

| product | barrier (kcal/mol) | reaction energy (kcal/mol) | kind |
|---|---|---|---|
| C/C(=C/S)C(=O)CC(=O)SN | 55.0 ± 2.2 | +0.4 ± 0.8 |  |
| CC1(/C(O)=C/C(=O)SN)CS1 | 59.2 ± 0.8 | -1.9 ± 0.8 | [1,3] hydrogen shift |
| C=C(CS)C(=O)CC(=O)SN | 59.9 ± 0.8 | +3.9 ± 0.8 |  |
| CC1(C(=O)/C=C(\O)SN)CS1 | 61.4 ± 0.8 | +2.6 ± 0.8 | [1,3] hydrogen shift |

Reactions of CCSC1(Cl)CCNC1

| product | barrier (kcal/mol) | reaction energy (kcal/mol) | kind |
|---|---|---|---|
| CCSC1=CCNC1.Cl | 37.4 ± 0.6 | +17.2 ± 0.6 | loss of hydrogen chloride |
| CCSC1=CNCC1.Cl | 37.9 ± 0.7 | +14.1 ± 0.6 | loss of hydrogen chloride |
| C=NCC[C-](Cl)[SH+]CC | 86.5 ± 0.6 | +75.0 ± 0.6 |  |

Reactions of CO[SiH2]N.C[SiH](C)CN

| product | barrier (kcal/mol) | reaction energy (kcal/mol) | kind |
|---|---|---|---|
| CO[SiH2]N[Si](C)(C)CN.[H][H] | 48.1 ± 0.6 | -12.3 ± 0.6 |  |
| CO[SiH](N)[Si](C)(C)CN.[H][H] | 68.8 ± 0.6 | +6.9 ± 0.6 |  |
| CO[Si@H](N)[C@@H](N)[SiH](C)C.[H][H] | 71.0 ± 0.6 | +3.2 ± 0.6 |  |
| C.C[Si](C)(CN)O[SiH2]N | 72.8 ± 0.7 | -57.5 ± 0.6 |  |